[R]C#C with cyanide (hydrogen transfer between molecules): calculated barriers against R (gas phase, electronic energies; relative to the pair in contact; products in contact; lowest routes found; machine-learned potential, ±0.4 kcal/mol)

R = chloromethyl: C#CCCl.[C-]#N → C#N.[C-]#CCCl

barrier relative to R = H, reaction energy (kcal/mol)
- silyl  -4.1  7.6
- dihydroxyboryl  5.8  17.9
- fluoromethyl  -2.4  10.2
- H  0.0  13.3
- 2-thienyl  -4.2  7.5
- 4-(trifluoromethyl)phenyl  -5.0  6.2
- methoxycarbonyl  -6.2  4.6
- fluoro  -2.7  10.1
- chloromethyl  -3.2  9.0
(R = H: 13.6 kcal/mol)